Calculated reactions, lowest barriers found (electronic energies, gas phase; products apart; from a machine-learned potential, ±0.6 kcal/mol)

CS[C@H](C)[C@H](P)OCN
1. CSC(C)C=P.NCO; ΔE = +14 kcal/mol; barrier 50 kcal/mol
2. C=N.CS[C@H](C)[C@@H](O)P; ΔE = +17 kcal/mol; barrier 51 kcal/mol
3. CS[C@@H](OCN)[C@H](C)P; ΔE = -4 kcal/mol; barrier 66 kcal/mol
4. CS/C(C)=C\P.NCO; ΔE = +11 kcal/mol; barrier 71 kcal/mol
5. CCSC.NCOC=P; ΔE = +19 kcal/mol; barrier 86 kcal/mol